[1,3] hydrogen shift: 13 computed examples (gas phase, no zero-point energy; closed-shell steps only; ±0.6 kcal/mol)

reaction energy, barrier in kcal/mol
N#CNC1=C=NCO1 → N#C/N=C1/C=NCO1: -60.5, 21.8
NCC/C(N)=N\CN → N=C(CCN)NCN: -2.8, 45.4
CC(=C=O)CC(C)/N=C/N → CC(=C=O)CC(C)NC=N: 1.8, 47.7
CN/C(=N/O)C(F)F → C/N=C(/NO)C(F)F: 9.0, 51.8
CC1(C(=N)F)N=CPC1=O → CC1(C(=N)F)N=CP=C1O: -2.2, 57.9
C/C=C\C/N=N/C → C/C=C\C=N/NC: -3.2, 64.6
C/C=C1/NCCC1(C)O → CCC1=NCCC1(C)O: -7.9, 65.8
N=CCC1C=CC1 → N/C=C/C1C=CC1: 1.4, 68.3
C[C@H](F)/N=N/[C@@H](C)C(N)N → C/C(F)=N\NC(C)C(N)N: -2.6, 68.9
CC#C/C(=C\O)CN → CC#C/C(=C\N)CO: -0.5, 69.6
CC/C=C(\O)C(O)=S → CCCC(=O)C(O)=S: -3.5, 72.2
C/C=N/C1(OCN)CN1 → C=CNC1(OCN)CN1: 9.2, 72.7
N[C@H]1C(=O)C[C@@H]2CC1=NO2 → NC1=C(O)CC2CC1=NO2: 14.1, 79.2